[R]CO with 1,3-butadiene (addition): computed barriers against R (gas phase, electronic energies; relative to separate molecules; closed-shell steps only; lowest routes found; machine-learned potential)

R = oxiranyl: C=CC=C.OCC1CO1 → C=CCCOCC1CO1

| R | barrier (kcal/mol) | reaction energy (kcal/mol) |
|---|---|---|
| ethyl | 55.0 ± 0.3 | -12.8 ± 0.3 |
| mercapto | 55.6 ± 0.5 | -12.2 ± 0.5 |
| tert-butyl | 56.0 ± 0.4 | -12.9 ± 0.4 |
| vinyl | 56.3 ± 0.3 | -12.1 ± 0.3 |
| oxiranyl | 57.6 ± 0.4 | -10.1 ± 0.4 |
| acetamido | 60.6 ± 0.7 | -10.5 ± 0.7 |